Calculated reactions, lowest barriers found (gas phase, no zero-point energy; reactants and products apart; machine-learned potential)

C=CCC1O[B-]1(O)O
1. C=CCC(O)B([O-])O; Ea = 13.1 ± 0.6 kcal/mol, ΔE -11.3 ± 0.6 kcal/mol
2. C=C/C=C/[B-](O)(O)O; Ea = 44.8 ± 0.6 kcal/mol, ΔE -19.8 ± 0.6 kcal/mol
3. C=C/C=C\[B-](O)(O)O; Ea = 45.8 ± 0.6 kcal/mol, ΔE -18.9 ± 0.6 kcal/mol
4. C=CCC(O)=[B-](O)O; Ea = 64.3 ± 0.6 kcal/mol, ΔE +25.2 ± 0.6 kcal/mol

C=C(CC)NCl.CNC(=O)P
1. CC/C(CC(O)(P)NC)=N\Cl; Ea = 29.7 ± 0.8 kcal/mol, ΔE -8.2 ± 0.8 kcal/mol
2. CCC(COC(=P)NC)NCl; Ea = 45.5 ± 0.8 kcal/mol, ΔE 0.0 ± 0.8 kcal/mol

C/C(Cl)=C/CF.Cc1cooc1=N
1. C=C1C(=N)OO[C@@H]1[C@@](C)(Cl)CCF; Ea = 43.2 ± 0.9 kcal/mol, ΔE -13.1 ± 0.9 kcal/mol
2. CC1=COO[C@@]1(N)[C@](C)(Cl)/C=C/F; Ea = 45.3 ± 0.9 kcal/mol, ΔE -5.8 ± 0.9 kcal/mol
3. C[C@@H]1C(=N)OO[C@H]1[C@@](C)(Cl)/C=C/F; Ea = 46.6 ± 0.9 kcal/mol, ΔE -14.4 ± 0.9 kcal/mol

N#CN(CC=S)C(S)CP
1. C=CSN=C=NC(S)CP; Ea = 35.0 ± 0.7 kcal/mol, ΔE +12.8 ± 0.7 kcal/mol
2. N=C=NCC=S.PCC=S; Ea = 39.8 ± 0.7 kcal/mol, ΔE +21.0 ± 0.7 kcal/mol
3. N#CNCC=S.PCC=S; Ea = 43.9 ± 0.7 kcal/mol, ΔE +17.6 ± 0.7 kcal/mol
4. N#CN(/C=C/P)CC=S.S; Ea = 58.8 ± 0.7 kcal/mol, ΔE +18.3 ± 0.7 kcal/mol
5. C=C=S.N=C=NC(S)CP; Ea = 67.1 ± 0.7 kcal/mol, ΔE +21.6 ± 0.7 kcal/mol
6. S=CCN1C=NPCC1S; Ea = 77.2 ± 0.7 kcal/mol, ΔE -19.0 ± 0.7 kcal/mol

C=C(C)/C=C/N.FPC1CC1
1. CC(C)=CC(N)P(F)C1CC1; Ea = 32.7 ± 0.8 kcal/mol, ΔE -20.9 ± 0.8 kcal/mol
2. CC(C)=C[C@@H](N)[C@H]1C[C@H]1PF; Ea = 53.4 ± 0.8 kcal/mol, ΔE -18.4 ± 0.8 kcal/mol
3. C/C(=C/CN)C[C@@H]1C[C@H]1PF; Ea = 65.7 ± 0.8 kcal/mol, ΔE -14.8 ± 0.8 kcal/mol
4. C=C(C)CC(N)C1(PF)CC1; Ea = 76.6 ± 0.8 kcal/mol, ΔE -15.7 ± 0.8 kcal/mol
5. C=C(C)C[C@@H](N)[C@H]1C[C@H]1PF; Ea = 81.9 ± 0.8 kcal/mol, ΔE -16.9 ± 0.8 kcal/mol

O=CC(O)C(O)O
1. O/C=C\O.O=CO; Ea = 33.3 ± 0.3 kcal/mol, ΔE +10.4 ± 0.3 kcal/mol
2. O.O=CC(O)C=O; Ea = 47.2 ± 0.3 kcal/mol, ΔE +12.6 ± 0.3 kcal/mol
3. OC(O)[C@@H]1O[C@H]1O; Ea = 53.8 ± 0.3 kcal/mol, ΔE +17.9 ± 0.3 kcal/mol
4. OC1[C@@H](O)O[C@@H]1O; Ea = 54.0 ± 0.3 kcal/mol, ΔE +12.5 ± 0.3 kcal/mol
5. O/C=C(/O)C(O)O; Ea = 76.5 ± 0.3 kcal/mol, ΔE +8.4 ± 0.3 kcal/mol
6. C=O.O=CC(O)O; Ea = 111.4 ± 0.3 kcal/mol, ΔE +25.2 ± 0.3 kcal/mol